Lowest calculated barriers found (electronic energies, gas phase; reactants and products apart; closed-shell steps only; machine-learned potential)

reaction, reaction energy, barrier (eV)
C=C[BH2-]C(=C=[NH2+])CC>>CCBC(=C=N)CC,-1.83 ± 0.02,0.98 ± 0.02
CO[C@](C)(CCS)[C@@](C)(P)Br>>Br.COC(C)(CCS)C(C)=P,0.72 ± 0.03,1.82 ± 0.03
CO[C@](C)(CCS)[C@@](C)(P)Br>>C=C(CCS)C(C)(P)Br.CO,0.72 ± 0.03,2.79 ± 0.03
CO[C@](C)(CCS)[C@@](C)(P)Br>>C=C[C@@](C)(OC)[C@@](C)(P)Br.S,0.92 ± 0.03,3.33 ± 0.03
C/N=C(/C)C(SN)C(F)(F)S>>CN[C@]1(C)SC(F)(F)[C@H]1SN,-0.23 ± 0.03,1.63 ± 0.03
C/N=C(/C)C(SN)C(F)(F)S>>CN[C@]1(C)SC(F)(F)[C@@H]1SN,-0.18 ± 0.03,1.75 ± 0.03
C/N=C(/C)C(SN)C(F)(F)S>>C/N=C(/C)C(SN)C(F)=S.F,0.43 ± 0.03,2.06 ± 0.03
C/N=C(/C)C(SN)C(F)(F)S>>C=C(NC)C(SN)C(F)(F)S,0.04 ± 0.03,2.90 ± 0.03
C=NC#C/C=C(\C)F>>C=NC=C=CC(=C)F,0.10 ± 0.02,2.23 ± 0.02
CC[SiH]1CC=C(NC)ON1>>C=CC(=O)NC.CC[SiH]=N,-0.26 ± 0.03,0.76 ± 0.03
CC[SiH]1CC=C(NC)ON1>>CC[SiH]1CC=C(NC)NO1,-0.64 ± 0.03,2.73 ± 0.03
COP(O)[C@]1(C)C[C@H]1C>>CO.C[C@@H]1C[C@@]1(C)P=O,1.46 ± 0.03,1.69 ± 0.03
COP(O)[C@]1(C)C[C@H]1C>>CO/[P+]([O-])=C(/C)C(C)C,0.07 ± 0.03,2.07 ± 0.03
COP(O)[C@]1(C)C[C@H]1C>>C=C(C)C(C)P(O)OC,-0.21 ± 0.03,3.04 ± 0.03
C=C(NC)SC.C=C1C[Si]1(C)Cl>>C/N=C(\C[C@]1(C)C[Si@@]1(C)Cl)SC,-1.68 ± 0.04,1.17 ± 0.04
C=C(NC)SC.C=C1C[Si]1(C)Cl>>C=C(CC(=S)NC)[Si](C)(Cl)CC,-3.00 ± 0.04,3.16 ± 0.09
C[C@H](OC=O)[C@H]1COOP1>>C[C@@H]1OCOP2OOC[C@H]12,-0.54 ± 0.03,1.97 ± 0.03
C[C@H](OC=O)[C@H]1COOP1>>C=CC1COOP1.O=CO,0.71 ± 0.03,2.10 ± 0.03
C[C@H](OC=O)[C@H]1COOP1>>C/C=C1/COOP1.O=CO,0.67 ± 0.03,2.18 ± 0.03
C[C@H](OC=O)[C@H]1COOP1>>C[C@H](O)[C@H]1COOP1C=O,0.38 ± 0.03,3.23 ± 0.03